Easiest reactions found, calculated (gas phase, electronic energies; reactants and products apart; machine-learned potential)

COCC#CCN

| product | barrier (kJ/mol) | reaction energy (kJ/mol) |
|---|---|---|
| C=C=CCN.C=O | 205 ± 2 | 34 ± 2 |
| COC=C=[C-]C[NH3+] | 268 ± 2 | 244 ± 2 |
| C=C=C=CN.CO | 302 ± 2 | 70 ± 2 |
| C#CCOC.C=N | 328 ± 2 | 103 ± 2 |
| COC/C=C1\CN1 | 371 ± 9 | 29 ± 2 |

O/C=C1/CCN1.[SiH3]CN1CN1

| product | barrier (kJ/mol) | reaction energy (kJ/mol) |
|---|---|---|
| O=CC1CCN1.[SiH3]CN1CN1 | 106 ± 3 | -34 ± 3 |
| O[CH-]C1CC[NH+]1[SiH2]CN1CN1 | 179 ± 9 | 167 ± 9 |

CN(N)C(C)([SiH3])C=C=C=O

| product | barrier (kJ/mol) | reaction energy (kJ/mol) |
|---|---|---|
| C/C([SiH3])=C\C=C=O.CN=N | 139 ± 3 | -24 ± 3 |
| C/C([SiH3])=C/C=C=O.C=NN | 151 ± 3 | -29 ± 3 |
| C/C([SiH3])=C\C=C=O.C=NN | 162 ± 3 | -33 ± 3 |
| CN(N)[C@@]1(C)[SiH2][C@@H]1C=C=O | 177 ± 3 | -15 ± 3 |
| CN1N[C@@H](C=C=O)[C@]1(C)[SiH3] | 186 ± 3 | -30 ± 3 |